Computed reactant, transition state and product (gas phase, no zero-point energy; ±0.03 eV)

NC/C(N=S)=C1/CO1 → NCC1=NSC12CO2 (ring closure (ring of 4))

Reactant (Å):
N -2.187 0.968 0.628
C -0.739 1.095 0.742
C 0.031 -0.150 0.384
N -0.209 -1.253 1.181
S 0.214 -2.724 0.749
C 0.940 -0.161 -0.605
C 2.003 -0.691 -1.394
O 1.470 0.708 -1.472
H -2.504 0.210 1.222
H -2.439 0.719 -0.320
H -0.506 1.356 1.774
H -0.405 1.917 0.111
H 2.998 -0.753 -0.977
H 1.779 -1.290 -2.263

Transition state (Å), 0.33 eV above it:
N -2.075 1.177 0.724
C -0.623 1.075 0.811
C -0.052 -0.259 0.412
N -0.197 -1.351 1.136
S -0.045 -2.696 0.218
C 0.698 -0.475 -0.764
C 2.022 -0.690 -1.297
O 1.038 0.319 -1.776
H -2.501 0.450 1.285
H -2.382 1.026 -0.228
H -0.327 1.262 1.842
H -0.181 1.855 0.193
H 2.875 -0.249 -0.802
H 2.194 -1.494 -1.995

Product (Å), at -0.94 eV:
N -1.344 1.603 0.535
C -0.248 0.892 1.194
C -0.068 -0.504 0.701
N -0.283 -1.595 1.359
S 0.051 -2.681 0.001
C 0.357 -1.003 -0.635
C 1.382 -0.520 -1.553
O -0.023 -0.485 -1.876
H -2.214 1.111 0.696
H -1.201 1.613 -0.467
H -0.433 0.856 2.265
H 0.672 1.458 1.035
H 1.836 0.450 -1.387
H 1.960 -1.244 -2.111

Bond lengths, start to saddle to product (Å; atoms in order): S5–C6 2.99, 2.54, 1.82


C#C[C@@H](C)O/C(=C/C)[C@H](O)Br → CC=C=C[C@@H](C)C(=O)[C@H](O)Br ([3,3] sigmatropic shift)

Reactant (Å):
C 2.679 0.415 -1.433
C 1.992 -0.273 -0.722
C 1.167 -1.102 0.164
C 2.009 -1.942 1.101
O 0.343 -0.274 0.999
C -0.663 0.403 0.365
C -0.676 1.737 0.380
C -1.740 2.622 -0.184
C -1.764 -0.425 -0.220
O -1.818 -1.653 0.399
Br -1.493 -0.664 -2.202
H 3.283 1.017 -2.066
H 0.532 -1.747 -0.445
H 1.356 -2.544 1.729
H 2.665 -2.592 0.527
H 2.616 -1.294 1.730
H 0.178 2.211 0.850
H -2.464 2.081 -0.787
H -2.274 3.143 0.612
H -1.291 3.383 -0.821
H -2.712 0.101 -0.203
H -2.568 -2.137 0.045

Transition state (Å), 1.08 eV above it:
C 1.290 0.816 -1.065
C 1.691 -0.325 -0.749
C 1.351 -1.382 0.099
C 2.286 -1.787 1.200
O 0.013 -0.771 1.026
C -0.716 0.117 0.430
C -0.212 1.391 0.212
C -0.975 2.477 -0.494
C -1.988 -0.346 -0.211
O -2.559 -1.337 0.549
Br -1.599 -1.047 -2.061
H 1.375 1.654 -1.726
H 0.856 -2.207 -0.402
H 1.754 -2.404 1.920
H 3.115 -2.360 0.787
H 2.682 -0.908 1.702
H 0.538 1.705 0.925
H -1.450 2.112 -1.403
H -1.744 2.905 0.151
H -0.303 3.287 -0.774
H -2.666 0.476 -0.429
H -3.384 -1.601 0.133

Product (Å), at -0.83 eV:
C 1.052 0.955 -0.482
C 1.480 -0.280 -0.516
C 1.881 -1.523 -0.514
C 2.783 -2.110 0.532
O -0.569 -0.319 1.800
C -0.969 0.256 0.822
C -0.204 1.430 0.226
C -1.015 2.351 -0.683
C -2.289 -0.176 0.185
O -2.950 -1.024 1.028
Br -1.840 -1.065 -1.538
H 1.618 1.731 -0.986
H 1.533 -2.175 -1.308
H 2.288 -2.939 1.038
H 3.696 -2.499 0.080
H 3.051 -1.363 1.276
H 0.117 2.003 1.101
H -1.368 1.827 -1.571
H -1.870 2.780 -0.159
H -0.385 3.175 -1.016
H -2.887 0.674 -0.137
H -3.799 -1.245 0.639

Bond lengths, start to saddle to product (Å; atoms in order): C3–O5 1.43, 1.74, 3.58; C1–C7 4.04, 2.05, 1.52


C[C@@H]1O[C@](C)(O)[C@@]1(C)O → CC(=O)[C@@](C)(O)[C@H](C)O

Reactant (Å):
C 1.282 1.398 1.418
C 0.948 0.138 0.670
O 1.285 0.213 -0.739
C 0.092 -0.510 -1.101
C 0.366 -1.955 -1.416
O -0.527 0.052 -2.208
C -0.496 -0.230 0.314
C -1.491 0.907 0.354
O -0.953 -1.342 1.048
H 2.361 1.548 1.422
H 0.945 1.320 2.452
H 0.816 2.267 0.958
H 1.436 -0.726 1.128
H 0.844 -2.445 -0.571
H 1.021 -1.999 -2.284
H -0.564 -2.476 -1.641
H -0.475 1.007 -2.113
H -1.694 1.179 1.388
H -2.424 0.607 -0.126
H -1.118 1.789 -0.163
H -1.881 -1.480 0.848

Transition state (Å), 1.70 eV above it:
C 1.100 1.723 1.115
C 0.977 0.284 0.696
O 1.537 0.051 -0.636
C 0.011 -0.538 -1.098
C 0.078 -1.924 -1.645
O -0.196 0.468 -1.921
C -0.405 -0.305 0.387
C -1.618 0.581 0.545
O -0.536 -1.500 1.136
H 2.149 2.005 1.164
H 0.659 1.866 2.101
H 0.595 2.382 0.410
H 1.492 -0.381 1.387
H 0.476 -2.627 -0.920
H 0.681 -1.914 -2.549
H -0.936 -2.227 -1.915
H 0.933 0.762 -1.400
H -1.735 0.866 1.589
H -2.514 0.043 0.228
H -1.534 1.468 -0.075
H -1.437 -1.820 1.040

Product (Å), at -0.30 eV:
C 0.956 1.843 0.682
C 0.969 0.330 0.766
O 2.056 -0.205 0.017
C -0.389 -0.392 -1.187
C -0.164 -1.708 -1.871
O -0.567 0.639 -1.804
C -0.348 -0.356 0.347
C -1.574 0.356 0.893
O -0.255 -1.670 0.885
H 1.943 2.213 0.954
H 0.231 2.276 1.368
H 0.714 2.173 -0.328
H 1.139 0.011 1.795
H 0.737 -2.171 -1.475
H -0.091 -1.544 -2.942
H -0.991 -2.387 -1.660
H 2.187 0.358 -0.749
H -1.473 0.499 1.967
H -2.466 -0.247 0.711
H -1.714 1.317 0.404
H -1.126 -2.071 0.865

Bond lengths, start to saddle to product (Å; atoms in order): O3–C4 1.44, 1.70, 2.73; O6–H17 0.96, 1.28, 2.96; O3–H17 2.37, 1.21, 0.96